Easiest reactions found, calculated (gas phase, no zero-point energy; relative to separate molecules; products apart, ions in contact; closed-shell steps only; machine-learned potential)

**N[C@@H]1N[C@@H](N)C1=C=O**
  NC(C#C[O-])NC=[NH2+]   Ea = 32.4 ± 0.6 kcal/mol, ΔE = 9.0 ± 0.6 kcal/mol
  N=CN.NC=C=C=O   Ea = 35.8 ± 0.6 kcal/mol, ΔE = 1.8 ± 0.6 kcal/mol
  N=CC(=C=O)C(N)N   Ea = 55.8 ± 0.6 kcal/mol, ΔE = -16.9 ± 0.6 kcal/mol
  N.NC1N=CC1=C=O   Ea = 57.7 ± 0.6 kcal/mol, ΔE = 13.8 ± 0.6 kcal/mol

---

**C=C(N)N=C=O.CC(Cl)C#CN**
  CC(Cl)C1=C(N)C(=O)N=C(N)C1   Ea = 17.4 ± 0.8 kcal/mol, ΔE = -70.9 ± 0.8 kcal/mol
  C=C(N)/N=C(/O)C(=C=N)C(C)Cl   Ea = 27.5 ± 0.8 kcal/mol, ΔE = -21.1 ± 0.8 kcal/mol
  C/C(N)=N/C(=O)C(=C=N)C(C)Cl   Ea = 29.2 ± 0.9 kcal/mol, ΔE = -48.1 ± 0.8 kcal/mol
  C/C(N)=N\C(=O)C(C)(Cl)C#CN   Ea = 48.0 ± 0.8 kcal/mol, ΔE = -23.1 ± 0.8 kcal/mol

---

**CC1C=C=C(N)N(C)C1**
  CC1C=CC(=N)N(C)C1   Ea = 22.2 ± 0.6 kcal/mol, ΔE = -44.5 ± 0.6 kcal/mol
  CC1C=C=C([NH-])[NH+](C)C1   Ea = 49.1 ± 0.6 kcal/mol, ΔE = 26.5 ± 0.6 kcal/mol
  CC1=CC(C)CN=C1N   Ea = 80.8 ± 2.1 kcal/mol, ΔE = -50.7 ± 0.6 kcal/mol

---

**CC(O)(CF)C(=O)O**
  CC1(CF)OC1(O)O   Ea = 54.3 ± 0.6 kcal/mol, ΔE = 30.2 ± 0.6 kcal/mol
  CC(=O)CF.O.[C-]#[O+]   Ea = 57.0 ± 0.6 kcal/mol, ΔE = 26.5 ± 0.6 kcal/mol
  C=C(CF)C(=O)O.O   Ea = 76.1 ± 0.6 kcal/mol, ΔE = 15.1 ± 0.6 kcal/mol
  C/C(=C\F)C(=O)O.O   Ea = 77.8 ± 0.6 kcal/mol, ΔE = 11.8 ± 0.6 kcal/mol
  CC(O)CF.O=C=O   Ea = 81.1 ± 0.6 kcal/mol, ΔE = -4.8 ± 0.6 kcal/mol
  OC1(O)CC1(O)CF   Ea = 90.8 ± 0.6 kcal/mol, ΔE = 39.6 ± 0.6 kcal/mol

---

**C/C=C/N=C\N.OC1(Cl)CCC1**
  CC/C=N/C=[NH2+].O=C1CCC1.[Cl-]   Ea = 20.4 ± 0.8 kcal/mol, ΔE = -10.9 ± 0.8 kcal/mol

---

**C[C@@H]1CC[C@@H](N)[C@H](N)O1**
  C[C@@H](O)CC[C@@H](N)C=N   Ea = 60.1 ± 0.6 kcal/mol, ΔE = 16.4 ± 0.6 kcal/mol

---

**CC[C@@H]1C[C@]1(Cl)N=O**
  C/C=C/C/C(Cl)=N\O   Ea = 25.9 ± 0.6 kcal/mol, ΔE = -20.4 ± 0.6 kcal/mol
  C/C=C\C/C(Cl)=N\O   Ea = 27.3 ± 0.6 kcal/mol, ΔE = -19.4 ± 0.6 kcal/mol
  CCC1CON=C1Cl   Ea = 33.8 ± 2.1 kcal/mol, ΔE = -29.0 ± 0.6 kcal/mol

---

**CNC(C)P.O=C=C1CNN2ON12**
  C[C@@H](P)N(C)C(=O)[C@H]1CNN2ON12   Ea = 27.3 ± 0.9 kcal/mol, ΔE = -48.8 ± 0.9 kcal/mol